Isomers, calculated energies in kcal/mol (gas phase, no zero-point energy; best shapes found; ±0.6 kcal/mol)

CCCC1=C(C)NC=CC1  0.0
CCC[C@]12C[C@H]1CN=C2C  6.3
CCC[C@]12C[C@H]1C=N[C@@H]2C  9.9
CCCC1=CCC=[NH+][C-]1C  26.4
CCCC1=C(C)[NH2+]C=C[CH-]1  46.6

CN1NCPCC1=O  0.0
CN1NCPC=C1O  17.5
CNNCPC=C=O  29.4
C[NH+]1NCPC=C1[O-]  33.6
CN1[NH2+]CP=C[C-]1O  60.0

C=C(C)CC(C)P(C)O[SiH3]  0.0
C[C@H]1C[C@@](C)(C[SiH3])OP1C  11.3
C/C(=C\[SiH3])CC(C)P(C)O  22.0
C=C(C[SiH3])CC(C)P(C)O  24.5

FC1=C=CC(F)N1  0.0
F/C=C1\[C@@H]2[C@H](F)N12  9.1
FC#C[C@H]1N[C@H]1F  13.7
FC#C[CH-]/[NH+]=C/F  34.7